Computed barriers and reaction energies (gas phase, no zero-point energy; relative to separate molecules; products in contact; from a machine-learned potential, ±0.8 kcal/mol)

reactant: CS[C:1](CC1CC1)=[O:2].c1n[cH:4][nH][cH:3]1
product: CS[C@@:1]1(CC2CC2)[O:2][C@@H:3]2C=N[C@H:4]1N2
bonds: formed C1–C4, O2–C3
barrier: 41.0 kcal/mol
reaction energy: +23.9 kcal/mol

reactant: O=C(CC1CC1)S[CH3:1].c1n[cH:3][nH][cH:2]1
product: O=C(CC1CC1)S[CH2:1][CH:3]1N=C[CH2:2]N1
bonds: broken C1–H4; formed C1–C3, H4–C2
barrier: 70.9 kcal/mol
reaction energy: +5.0 kcal/mol

reactant: CC([CH2:1][Br:2])=[CH2:3].C[S+](C)[CH2-:4]
product: CC(=[CH2:1])[CH2:3][CH2:4][S+](C)C.[Br-:2]
bonds: broken C1–Br2; formed C3–C4
barrier: 14.1 kcal/mol
reaction energy: -42.9 kcal/mol

reactant: CSC(=O)CCC(=[O:1])[OH:2].[CH2:3]=[PH:4]
product: CSC(=O)CCC([O:1][PH:4][CH3:3])=[O:2]
bonds: broken O2–H5; formed O1–P4, H5–C3
barrier: 13.2 kcal/mol
reaction energy: -33.5 kcal/mol

reactant: CSC([CH2:1]CC(=O)O)=[O:2].[CH2:3]=[PH:4]
product: CS/C(=[CH:1]/CC(=O)O)[O:2][PH:4][CH3:3]
bonds: broken C1–H5; formed O2–P4, H5–C3
barrier: 26.5 kcal/mol
reaction energy: -13.6 kcal/mol

reactant: CS[C:1](CC[C:3](O)=[O:4])=[O:2].[CH2:5]=[PH:6]
product: CS[C@@:1]12CC[C@@:3](O)([O:2]1)[O:4][PH:6][CH2:5]2
bonds: formed C1–C5, O2–C3, O4–P6
barrier: 39.2 kcal/mol
reaction energy: -24.3 kcal/mol

reactant: CSC([CH2:1]CC(=O)O)=[O:2].[CH2:3]=[PH:4]
product: CS/C(=[CH:1]/CC(=O)O)[O:2][CH2:3][PH2:4]
bonds: broken C1–H5; formed O2–C3, H5–P4
barrier: 39.5 kcal/mol
reaction energy: +7.1 kcal/mol

reactant: C=[PH:3].CS[C:1](CCC(=O)O)=[O:2]
product: C=[P:3][O:2][CH:1](CCC(=O)O)SC
bonds: broken P3–H4; formed C1–H4, O2–P3
barrier: 44.5 kcal/mol
reaction energy: -15.4 kcal/mol